Isomers by computed energy, eV (electronic energies, gas phase; best shapes found; machine-learned potential)

CN/C=C(/C)C(=O)CF < C/N=C/C(C)=C(\O)CF < C/N=C/C(C)C(=O)CF < C/N=C/C(C)/C(O)=C/F < CO/C(CF)=C(/C)C=N
0.00, 0.19 ± 0.03, 0.21 ± 0.03, 0.64 ± 0.03, 0.90 ± 0.03

CC1=CC(F)CCO1 < C/C=C/C(F)CC=O < C/C=C\C(F)CC=O < C=COC(C)/C=C/F < C/C=[O+]\[C-](C)/C=C/F
0.00, 0.48 ± 0.02, 0.56 ± 0.02, 1.27 ± 0.02, 3.04 ± 0.09

C=C(C)NB(O)CN < C=C(C)B(O)NCN < C=C(C)[B-]1(CN)N[OH+]1
0.00, 0.16 ± 0.02, 4.25 ± 0.02

CC1=C(Cl)CCN(C)C1 < CN1C[C@@H]2[C@@H](Cl)[C@]2(C)C1 < C=C/C(Cl)=C(/C)CNC
0.00, 0.56 ± 0.03, 0.78 ± 0.03

CCNC(=N)N < CCN=C(N)N < CC[NH2+]C(=N)[NH-] < CC/N=C(\[NH-])[NH3+]
0.00, 0.02 ± 0.02, 1.39 ± 0.02, 1.56 ± 0.02

C=C(Cl)C[SiH](O)OCC < C=C[C@@H](OCC)[Si@H](O)Cl < CCO[C@@H]1[SiH2]OC[C@H]1Cl < C=C(Cl)C(OCC)[SiH2]O
0.00, 0.42 ± 0.03, 2.03 ± 0.03, 2.12 ± 0.03